Partners for CC(=O)C1CN1: lowest calculated barriers found (gas phase, no zero-point energy; reactants and products apart; closed-shell steps only; from a machine-learned potential, ±3 kJ/mol)

trimethylphosphine: C.CP(C)CC(=O)C1CN1, barrier 371 kJ/mol, ΔE -10 kJ/mol
cyclopentadiene: C[C@@](O)(C1C=CC=C1)[C@H]1CN1, barrier 129 kJ/mol, ΔE -48 kJ/mol
phosphine: C[C@@](O)(P)[C@H]1CN1, barrier 212 kJ/mol, ΔE -39 kJ/mol
ethanol: C.CCOC(=O)C1CN1, barrier 304 kJ/mol, ΔE -61 kJ/mol
1,3-butadiene: C=C[C@@H](C)OC(=C)[C@@H]1CN1, barrier 174 kJ/mol, ΔE -1 kJ/mol
pyrrole: C[C@@](O)([C@@H]1C=CN=C1)[C@@H]1CN1, barrier 184 kJ/mol, ΔE 23 kJ/mol
methylamine: CN[C@@](C)(O)[C@H]1CN1, barrier 111 kJ/mol, ΔE -47 kJ/mol
hydrazine: C[C@@](O)(NN)[C@@H]1CN1, barrier 119 kJ/mol, ΔE -37 kJ/mol
methanol: C.COC(=O)C1CN1, barrier 286 kJ/mol, ΔE -61 kJ/mol
formonitrile oxide: CC(=O)[C@@H]1N[C@H]1/C=N\O, barrier 183 kJ/mol, ΔE -151 kJ/mol
methyl vinyl ether: C=C(O[C@@H](C)OC)[C@@H]1CN1, barrier 160 kJ/mol, ΔE -28 kJ/mol